Calculated relative energies of isomers, kJ/mol (electronic energies, gas phase; best shapes found; ±3 kJ/mol)

isomer,energy
C=C(F)C(=O)CC(=S)OC,0
C=C(C(=O)CF)C(=S)OC,14
C=C1C(=O)CC1(OC)SF,130
OC1=C2CCOC2(SF)C1,149
C=CC(C=C=O)(OC)SF,156

---

isomer,energy
C=C/N=C\CC(C)=S,0
C=C=N[C@@H]1C[C@@H](C)S1,25
C=C=NC(S)CC=C,47